Loss of ethane, calculated (gas phase, electronic energies; products apart; closed-shell steps only)

(barrier, reaction energy; kcal/mol)
CCC(O)B(C)O | CB(O)C=O.CC | 89.0 ± 0.5 | 18.7 ± 0.5
C=CC(O)(CC)C1=CN1 | C=CC(=O)C1=CN1.CC | 91.8 ± 0.6 | 9.8 ± 0.6
CCCO/C(=C/N)CC | CC.CCCO[C]C=N | 97.6 ± 0.6 | 69.7 ± 0.6
CCC1(O)[SH+][BH-]1CO | CC.OCBC(O)=S | 65.2 ± 0.6 | 12.9 ± 0.6
CCC1=CCOP1 | C1=CCOP=1.CC | 110.4 ± 2.1 | 73.7 ± 0.5
CCC(C)(NC)C(C)=C=O | CC.CC1=C(C)N(C)C1=O | 76.6 ± 0.7 | 12.0 ± 0.7
CC#CCNC(CC)OC | CC.CC#CC/N=C\OC | 106.2 ± 0.8 | 15.1 ± 0.7
CCC1(O)CCCC([SiH3])=N1 | CC.O=C1CCCC([SiH3])=N1 | 90.4 ± 0.7 | 11.0 ± 0.7
CC[C@](O)(P)O[C@H](C)N | CC.CC(N)OC(=O)P | 82.0 ± 0.6 | -3.6 ± 0.6
BC[C@H](OC)[C@H](N)CC | CC.COC1C=[NH+][BH2-]C1 | 105.7 ± 0.6 | -7.1 ± 0.6
CCC(O)(O)C#CCO | CC.O=C(O)C#CCO | 83.4 ± 0.4 | 0.5 ± 0.4
C=C1[C@H](Cl)[C@@]1(S)CC | C=C1C(=S)C1Cl.CC | 87.9 ± 0.6 | 29.2 ± 0.6